Lowest calculated barriers found (gas phase, electronic energies; from a machine-learned potential, ±4 kJ/mol)

product, barrier, reaction energy (kJ/mol)

CSC1C(=O)C=CC(=O)C1=[B-](O)O
CS/C=C(B(O)O)\C([O-])=C/C=C=O	230	163  (ring opening)